Calculated reactions, lowest barriers found (electronic energies, gas phase; products apart; machine-learned potential, ±2 kJ/mol)

reaction, barrier, reaction energy (kJ/mol)
CCCC(=S)CCN -> C=C(S)CCC.C=N | 161 | 111
CCCC(=S)CCN -> CCCC(S)CC=N | 188 | -4
CCCC(=S)CCN -> C=C.C=C(S)CCN | 219 | 128
CCCC(=S)CCN -> C=CC(=S)CCC.N | 231 | 54
CCCC(=S)CCN -> CCC/C(S)=C/CN | 259 | 15
CCCC(=S)CCN -> CCCC1CCNS1 | 293 | -11
CCCC(=S)CCN -> NCCC1(S)CCC1 | 312 | 43
CCCC(=S)CCN -> CCC.NCC=C=S | 325 | 119
C[C@@](O)(/C=N\O)[C@@H]1CO1 -> C/C(=C\N=O)C1CO1.O | 203 | 106